Calculated relative energies of isomers, kJ/mol (electronic energies, gas phase; best shapes found; ±3 kJ/mol)

CC(=S)N1C(=N)CCC1=N  0
CCC(=N)N(C#N)C(C)=S  71
C=C(S)N(C#N)C(=N)CC  110
C=C([S-])/[N+](C#N)=C(\N)CC  139

C=C=CC(Cl)C/C=N/C  0
CN1[C@@H](Cl)CCC2=C[C@H]21  39
C=CN(C)[C@H]1C(=C)[C@H]1Cl  73

C=C1CN(C)C(=C)C1Cl  0
C=C1[CH-][N+](C)=C(C)C1Cl  79
C=C1C[NH+](C)C(=C)[C-]1Cl  160

O=CC(Cl)=S=S  0
Cl[C@]12O[C@H]1SS2  81
OC1(Cl)[C]SS1  190

CC(=O)N(P)C(=S)C=O  0
CC(=O)/N=C(/C=O)SP  14
CC(=O)N1SC1(P)C=O  120
CC1=NOC(P)(C=O)S1  170
C[C@]12ON1[C@](P)(C=O)S2  291

CCN1CCCC1(F)CC  0
CCN(C)C1(F)CCCC1  25
CCN1C[C@H](C)[C@@]1(F)CC  73
C=CC(F)(CC)N(C)CC  99